Lowest calculated barriers found (electronic energies, gas phase; relative to separate molecules; products apart, ions in contact; closed-shell steps only)

product, reaction energy, barrier (kcal/mol)

# C=CC1CS1.[CH2-][S+](C)C
C=C/C=C/[S-].C[S+](C)C	-16 ± 1	40 ± 1

* * *

# FC1=NCOC(F)C1
C=NC(=C)F.O=CF	29 ± 1	52 ± 1
F.FC1=NCOC=C1	17 ± 1	52 ± 1
C=NC(F)(F)CC=O	12 ± 1	62 ± 1
O=CC/C(F)=N\CF	13 ± 1	63 ± 1
OC/N=C(F)\C=C\F	23 ± 1	75 ± 1
OC/N=C(F)\C=C/F	25 ± 1	75 ± 1
FC1=CC(F)OCN1	8 ± 1	87 ± 1
O=C/N=C(/F)CCF	6 ± 1	103 ± 2

* * *

# CO/N=C(\SN)C(C)O
CO[N+]#CC(C)O.N[S-]	63 ± 2	66 ± 2
CO/N=C1\OC1C.[NH3+][S-]	60 ± 1	70 ± 1

* * *

# CC(Cl)(CF)SC1C[B-]12[NH2+]O2
C=CSC(C)(Cl)CF.NB=O	-70 ± 1	26 ± 2
CC(Cl)(CF)[S+]1[CH-]C[B-]12[NH2+]O2	26 ± 1	45 ± 1
C=C[B-]1(SC(C)(Cl)CF)[NH2+]O1	-28 ± 1	51 ± 1
CC(Cl)(CF)SC/C=B\ON	12 ± 1	65 ± 1

* * *

# CC(=N)OC1NO1
CC(=N)OC(N)=O	-75 ± 1	45 ± 2
CC(=N)ONC=O	-23 ± 1	50 ± 1
CC(=O)NOC=N	-23 ± 1	51 ± 1
CC(=O)NC1NO1	-16 ± 1	51 ± 1

* * *

# BCOCSCN=O
BCOC=S.C=NO	-6 ± 1	36 ± 1
COBCSCN=O	-52 ± 1	54 ± 1
BCOC.O=NC=S	28 ± 2	64 ± 1